Loss of water: 10 computed examples (electronic energies, gas phase; products apart; closed-shell steps only; ±0.6 kcal/mol)

reaction energy in kcal/mol
CC(=O)N(O)CCCO | CC(=O)/N=C/CCO.O | -20.5
CCC(C)(O)NOC | C=C(CC)NOC.O | 19.4
C[C@@H](S)[C@H]1CCC(O)(O)C1=N | C[C@@H](S)[C@H]1CCC(=O)C1=N.O | 7.6
CCC(C)(O)NOC | CC/C(C)=N/OC.O | 4.2
C=C(N)[C@@H]1C[C@@H](S)C1(O)O | C=C(N)C1CC(S)=C1O.O | 21.4
C=C(N)[C@@H]1C[C@@H](S)C1(O)O | C=C(N)C1=C(O)C(S)C1.O | 18.9
CCC(C)(O)NOC | CC/C(C)=N\OC.O | 4.4
CC(NO)C(=N)O | CC(=N)C(=N)O.O | -30.5
CC(=O)N(O)CCCO | CC(=O)/N=C\CCO.O | -19.3
C=C1CN=CC1(O)P(C)ON | C=C1C=NC=C1P(C)ON.O | 6.0